[3,3] sigmatropic shift: 12 computed examples (electronic energies, gas phase; closed-shell steps only; from a machine-learned potential)

barrier, reaction energy in kJ/mol
- O=C=C1CN(C(=O)Cl)C1NS → C=C1C(=O)OC(Cl)=NC1NS: 202 ± 3, -64 ± 3
- CC(C)(N)C(C=O)SC1=CC1 → CC(C)(N)/C=C\OC1CC1=S: 167 ± 3, 25 ± 3
- C=C(O)SC(O)C(=C)C → C/C(=C\O)CCC(O)=S: 94 ± 3, -67 ± 3
- C=COC1N=CCCN1 → O=CCC1CCNC=N1: 127 ± 3, -92 ± 3
- C/N=N\CC/C(C)=C\Cl → C=NN(C)C(Cl)C(=C)C: 173 ± 3, -23 ± 3
- C=C1CC=C(F)SC1 → C=C1CC(C(F)=S)C1: 207 ± 2, 65 ± 2
- O=C=C1CN(C(=O)Cl)C1NS → O=C1OC(Cl)=NC/C1=C\NS: 125 ± 3, -89 ± 3
- CC(C)(N)C(C=O)SC1=CC1 → CC(C)(N)/C=C/OC1CC1=S: 162 ± 3, 14 ± 3
- C=C1O/C(=N\S)C/C1=N\C → C=C1OC(=C=NC)CN1S: 375 ± 9, 151 ± 3
- C=CC(S)ON=C=O → O=NC(=O)C/C=C/S: 138 ± 2, 27 ± 9
- C=CCS/C(S)=C/Br → C=CCC(Br)C(=S)S: 88 ± 2, -33 ± 2
- C=CO/C(N=C)=N/C → CN=C=NCCC=O: 148 ± 2, -52 ± 2